Calculated reactions (gas phase, no zero-point energy; relative to separate molecules; machine-learned potential, ±0.03 eV)

reaction, barrier (eV)
C/C=C\OC(C)=O.CNC>>C/C=C\OC(C)(O)N(C)C,1.36
C/C=C\OC(C)=O.CNC>>CC(=O)OCC(C)N(C)C,2.09
C/C=C\OC(C)=O.CNC>>C.C/C=C\OC(=O)N(C)C,3.01
C/C=C\OC(C)=O.CNC>>CCC(CNC)OC(C)=O,4.08
C/C=C/C.CNC>>CCC(C)N(C)C,2.26
C/C=C/C.CNC>>CNC(C)C(C)C,3.56
C/C=C/c1ccco1.CNC>>CC(Cc1ccco1)N(C)C,1.91
C/C=C/c1ccco1.CNC>>CCC(c1ccco1)N(C)C,2.38
C/C=C/c1ccco1.CNC>>C/C=C/C1=CC(N(C)C)CO1,2.57
C/C=C/c1ccco1.CNC>>C/C=C/[C@@H]1OC=C[C@H]1N(C)C,2.62
C=C(C)C1CCC1.CNC>>CC(CN(C)C)C1CCC1,2.28